Loss of ethane, calculated reaction energy (gas phase, no zero-point energy; products apart; closed-shell steps only; from a machine-learned potential, ±0.6 kcal/mol)

reaction energy in kcal/mol
- CC/C(CF)=N\N(CC)CC → C/C=C(CF)/N=N/CC.CC: 15.9
- CCC/C=C(\C)CCl → C=CC(=C)CCl.CC: 22.6
- CCC(C)(O)C(=O)C=S → CC.CC(=O)C(=O)C=S: 15.6
- CCC(C)(O)SC(C)=S → CC.CC(=O)SC(C)=S: 12.6
- CCC(C)(N)CNC → CC.CNCC(C)=N: 14.6
- CCC(C)(NC)SN → C/N=C(/C)SN.CC: 12.9